Loss of hydrogen sulfide: 6 computed examples (electronic energies, gas phase; products apart; closed-shell steps only; machine-learned potential)

(barrier, reaction energy; kcal/mol)
- CCC1=C[SiH2]CC1(C)S → C=C1C[SiH2]C=C1CC.S: 59 ± 2, 18 ± 1
- C/C=C(\NS)C(C)(C)O → C=CC(=N)C(C)(C)O.S: 45 ± 2, 6 ± 1
- C/C(Cl)=C(\CO)CS → C=C(Cl)C(=C)CO.S: 68 ± 2, 21 ± 1
- CCC1(S)NN1 → CCC1=NN1.S: 63 ± 1, 28 ± 1
- C/N=C(\C(C)=S)[C@H](O)[C@H](C)S → C=CC(O)/C(=N/C)C(C)=S.S: 78 ± 2, 23 ± 1
- CN[C@]1(O)N[C@@]1(C)S → CNC(=O)C(C)=N.S: 23 ± 1, -23 ± 1